Loss of propene, calculated barrier (electronic energies, gas phase; closed-shell steps only; ±2 kJ/mol)

barrier in kJ/mol
CCCSC(C)=S | C=CC.CC(=S)S | 205
C#CC(Cl)C(C)C | C=C=CCl.C=CC | 255
C/C=C(\F)CCCC | C=C(F)CC.C=CC | 256
CCCSSCF | C=CC.FCSS | 259
CCCSSCCC | C=CC.CCCSS | 259
C=CC(Cl)OCCC | C=CC.C=CC(O)Cl | 290
CC(C)OCCN(C)C | C=CC.CN(C)CCO | 292
COC(O)N(C)C(C)C | C=CC.CNC(O)OC | 297
CCCSSCS(C)(=O)=O | C=CC.CS(=O)(=O)CSS | 305
CCCSSC | C=CC.CSS | 318
CCCSSCC1CC1 | C=CC.SSCC1CC1 | 322
C=C(CCC)[SiH](N)N | C=CC.C=C[SiH](N)N | 476